Calculated barriers for different R in [R]C1C=C(Br)C1 (ring opening) (electronic energies, gas phase; lowest routes found; machine-learned potential)

R = isopropenyl: C=C(C)C1C=C(Br)C1 → C=C(C)/C=C/C(=C)Br

barrier, reaction energy (kcal/mol)
R = carbamoyl, 33.4 ± 0.6, -10.8 ± 0.6
R = isopropenyl, 29.1 ± 0.6, -13.4 ± 0.6
R = trifluoromethyl, 37.9 ± 0.6, -6.5 ± 0.6
R = benzyl, 34.8 ± 0.8, -9.2 ± 0.8
R = methoxymethyl, 35.6 ± 0.6, -8.7 ± 0.6
R = cyclopropyl, 31.6 ± 0.6, -9.4 ± 0.6
R = propynyl, 29.7 ± 0.6, -12.6 ± 0.6
R = H, 35.7 ± 0.4, -8.9 ± 0.4